Computed reactions, easiest found (gas phase, electronic energies; products apart; closed-shell steps only; machine-learned potential)

O[C@H]1O[C@]1(O)C#CCl

| product | barrier (kcal/mol) | reaction energy (kcal/mol) |
|---|---|---|
| O=C(C#CCl)C(O)O | 29.6 ± 0.6 | -17.9 ± 0.6 |
| O=CC(O)(O)C#CCl | 35.8 ± 0.6 | -14.1 ± 0.6 |
| OC1=C=C(Cl)OC1O | 48.7 ± 0.6 | -2.3 ± 0.6 |

C=CN(C)/C=C/OCO

| product | barrier (kcal/mol) | reaction energy (kcal/mol) |
|---|---|---|
| C=CN(C)CC=O.C=O | 38.2 ± 0.6 | 9.0 ± 0.6 |
| C=CN(C)/C=C/O.C=O | 48.4 ± 0.6 | 17.1 ± 0.6 |
| C#C.C/N=C\COCO | 80.8 ± 0.7 | 39.0 ± 0.6 |

Nc1ccc(CC(=O)S)cc1

| product | barrier (kcal/mol) | reaction energy (kcal/mol) |
|---|---|---|
| NC1=C[C@H]2SC(=O)C[C@@H]2C=C1 | 56.6 ± 0.9 | 16.9 ± 0.8 |
| NC1=CCC2(C=C1)CC(=O)S2 | 59.3 ± 2.1 | 24.7 ± 0.8 |
| Cc1ccc(N)cc1.O=C=S | 70.1 ± 0.8 | -6.6 ± 0.8 |
| N=C1C=CC(CC(=O)S)=CC1 | 82.7 ± 0.8 | 27.3 ± 0.8 |
| NC1=CC/C(=C\C(=O)S)C=C1 | 91.0 ± 0.8 | 26.1 ± 0.8 |

CCC(C)c1ccc(N)cc1

| product | barrier (kcal/mol) | reaction energy (kcal/mol) |
|---|---|---|
| CCC(C)C1=CCC(=N)C=C1 | 81.7 ± 0.8 | 26.6 ± 0.8 |
| C[C@H]1CC[C@H]2C=C(N)CC=C12 | 96.0 ± 0.8 | 18.9 ± 0.8 |

CCC(F)CC[SiH3]

| product | barrier (kcal/mol) | reaction energy (kcal/mol) |
|---|---|---|
| C/C=C/CC[SiH3].F | 59.6 ± 0.5 | 15.3 ± 0.5 |
| CC/C=C/C[SiH3].F | 60.2 ± 0.5 | 14.5 ± 0.5 |
| CCCCC[SiH2]F | 66.2 ± 0.5 | -47.6 ± 0.5 |
| CCC1CC1.F[SiH3] | 67.3 ± 0.5 | -9.6 ± 0.5 |
| CCC(F)C[SiH2]C | 117.3 ± 2.1 | -10.5 ± 0.5 |

NCC#CC([SiH3])CC=O

| product | barrier (kcal/mol) | reaction energy (kcal/mol) |
|---|---|---|
| C=COC(=C=C[SiH3])CN | 48.1 ± 0.6 | 14.3 ± 0.6 |
| N=CC#CC([SiH3])CCO | 56.6 ± 0.6 | 3.4 ± 0.6 |
| NCC1=C=C([SiH3])CCO1 | 68.4 ± 0.7 | 17.8 ± 0.6 |
| NCC1=C=C([SiH3])CC1O | 72.5 ± 0.7 | 36.2 ± 2.1 |
| NCC#CC([SiH3])/C=C\O | 81.2 ± 0.6 | 5.2 ± 0.6 |